Isomers, calculated energies in kcal/mol (electronic energies, gas phase; best shapes found)

isomer,energy
CCC#CC(=S)NCN,0.0
CCC#C/C(S)=N\CN,13.1 ± 0.6
CCC#CC1(S)NCN1,31.8 ± 0.6
NCNC(S)=C=C1CC1,38.3 ± 0.6
NCNC1=C(C2CC2)S1,38.9 ± 0.6

---

isomer,energy
BC(=C)C(=C)C=S,0.0
BC1=C(C=S)CC1,3.0 ± 0.5
[BH2-]=C1CC=C1C=[SH+],47.3 ± 2.2

---

isomer,energy
C=C(C=N)C(C)(O)F,0.0
C=C1CNOC1(C)F,33.3 ± 0.6
C[C@@]1(F)ON2C[C@@]21C,54.5 ± 0.6
C[C@]12C[C@@]1(F)CNO2,55.0 ± 0.6

---

isomer,energy
C[C@H](P)[C@@H](N)[C@@H](C)P(F)S,0.0
C[C@H](P)[C@@H](N)[C@@](C)(S)PF,18.7 ± 0.7
C[C-](PF)[SH+]C(N)C(C)P,59.6 ± 0.7

---

isomer,energy
C[C@]1(O)CC[C@@H](S)SC1,0.0
C[C@]1(CO)CC[C@@H](S)S1,4.8 ± 0.6
CCC(C)(CO)SC=S,20.9 ± 0.6
CC(S)(CO)C/C=C\S,23.5 ± 0.6
CC(S)(CO)CCC=S,25.2 ± 0.6
C/C(=C\CC(S)S)CO,26.6 ± 0.6
C=C(CO)CCC(S)S,28.7 ± 0.6

---

isomer,energy
C=CC(C)CB(O)F,0.0
C[C@H]1CB(O)C[C@@H]1F,26.0 ± 0.6
C[C@H]1CBO[C@@]1(C)F,32.0 ± 0.6
C[C@H]1CBOC[C@@H]1F,42.5 ± 0.6
C=C(F)C(C)CBO,50.4 ± 0.6